Easiest reactions found, calculated (gas phase, electronic energies; reactants and products apart; closed-shell steps only; from a machine-learned potential)

Reactions of C=CN1C/C1=C(/C)N
1. C=C1N=CCC1(C)N; activation energy 22 ± 1 kcal/mol   reaction energy -45 ± 1 kcal/mol  ([3,3] sigmatropic shift)
2. C=C[N-]C(=C)C(C)=[NH2+]; activation energy 25 ± 2 kcal/mol   reaction energy -6 ± 2 kcal/mol  (ring opening)
3. C/C=N\C=C=C(C)N; activation energy 55 ± 1 kcal/mol   reaction energy -13 ± 1 kcal/mol
4. C=C.C=C(N)C1=NC1; activation energy 68 ± 2 kcal/mol   reaction energy 14 ± 1 kcal/mol  (loss of ethylene)
Reactions of CC1=COC(C)(N)C1(C)C
1. CC(=N)C(C)(C)C(C)C=O; activation energy 39 ± 1 kcal/mol   reaction energy 5 ± 1 kcal/mol
2. CC(=N)C(C)(C)/C(C)=C\O; activation energy 51 ± 1 kcal/mol   reaction energy 14 ± 1 kcal/mol
3. C=C(N)C(C)(C)C(C)C=O; activation energy 58 ± 1 kcal/mol   reaction energy 10 ± 1 kcal/mol
4. CC(=N)O/C=C(/C)C(C)C; activation energy 96 ± 1 kcal/mol   reaction energy 9 ± 1 kcal/mol
Reactions of CC/C(F)=C\C(C)C
1. CC=C=CC(C)C.F; activation energy 72 ± 1 kcal/mol   reaction energy 25 ± 1 kcal/mol  (loss of hydrogen fluoride)
2. C.C/C=C\C(F)=C\C; activation energy 86 ± 1 kcal/mol   reaction energy 18 ± 1 kcal/mol  (loss of methane)
Reactions of CCC(C)=C=C(Br)CN
1. Br.C/C=C(\C)C#CCN; activation energy 39 ± 1 kcal/mol   reaction energy 19 ± 1 kcal/mol  (loss of hydrogen bromide)
2. Br.C=C(C#CCN)CC; activation energy 46 ± 1 kcal/mol   reaction energy 20 ± 1 kcal/mol  (loss of hydrogen bromide)
3. Br.CCC(C)=C=C=CN; activation energy 55 ± 2 kcal/mol   reaction energy 23 ± 1 kcal/mol  (loss of hydrogen bromide)
4. C=N.CCC(C)C#CBr; activation energy 58 ± 1 kcal/mol   reaction energy 33 ± 1 kcal/mol
5. C=C.CC#CC(Br)CN; activation energy 60 ± 1 kcal/mol   reaction energy 27 ± 1 kcal/mol  (loss of ethylene)
6. CCC(C)C1=C(Br)CN1; activation energy 89 ± 1 kcal/mol   reaction energy 0 ± 1 kcal/mol
Reactions of C/C(P)=C\NN.PC#CCCl
1. C/C(P)=C\N[NH2+][C-](C#[PH2])CCl; activation energy 26 ± 1 kcal/mol   reaction energy 25 ± 1 kcal/mol  (addition)
2. C=C(P)C(NN)/C(=C/P)CCl; activation energy 34 ± 1 kcal/mol   reaction energy -32 ± 1 kcal/mol  (addition)
Reactions of CC[C@](C)([C@@H](C)N)[C@H](N)O
1. CC[C@@](C)(C=O)[C@@H](C)N.N; activation energy 43 ± 1 kcal/mol   reaction energy 9 ± 1 kcal/mol  (loss of ammonia)
2. CC[C@@](C)(C=N)[C@@H](C)N.O; activation energy 51 ± 1 kcal/mol   reaction energy 13 ± 1 kcal/mol  (loss of water)
Reactions of CC1CC=NC=N1
1. C=C/N=C\N=C\C; activation energy 38 ± 1 kcal/mol   reaction energy 17 ± 1 kcal/mol  (ring opening)
2. CC1=NC=NCC1; activation energy 39 ± 1 kcal/mol   reaction energy -4 ± 1 kcal/mol  ([1,5] hydrogen shift)
3. CC1C=CN=CN1; activation energy 48 ± 1 kcal/mol   reaction energy -3 ± 1 kcal/mol  ([1,5] hydrogen shift)
4. C[C@H]1[C@@H]2CN=CN12; activation energy 63 ± 1 kcal/mol   reaction energy 15 ± 1 kcal/mol
5. CC1=[NH+][CH-]N=CC1; activation energy 64 ± 1 kcal/mol   reaction energy 21 ± 1 kcal/mol  ([1,2] hydrogen shift)
6. C1=NCCC2CN12; activation energy 70 ± 1 kcal/mol   reaction energy 18 ± 1 kcal/mol
Reactions of C[C@H]1CC[C@@](C)(C#N)S1
1. C=C(C#N)CCC(C)S; activation energy 68 ± 2 kcal/mol   reaction energy 19 ± 1 kcal/mol
2. C/C(C#N)=C/CC(C)S; activation energy 69 ± 2 kcal/mol   reaction energy 15 ± 1 kcal/mol
3. C=CCCC(C)(S)C#N; activation energy 70 ± 1 kcal/mol   reaction energy 23 ± 1 kcal/mol
4. C/C=C\CC(C)(S)C#N; activation energy 79 ± 2 kcal/mol   reaction energy 20 ± 1 kcal/mol
5. C=CC(C)SC(C)=C=N; activation energy 85 ± 1 kcal/mol   reaction energy 45 ± 1 kcal/mol
6. C[C@H]1CC[C@@H](C#N)CS1; activation energy 100 ± 1 kcal/mol   reaction energy -1 ± 1 kcal/mol